Lowest calculated barriers found (gas phase, electronic energies; reactants and products apart; closed-shell steps only)

Start: C=CNCNO.N#C[C@H]1C[C@H]1N1OO1
  N=C(C/C=N/CNO)[C@H]1C[C@H]1N1OO1   barrier 28.4 ± 1.0 kcal/mol; energy change -9.9 ± 1.0 kcal/mol  (addition)

Start: O=C1NCC(Br)O1
  Br.O=C=NCC=O   barrier 44.0 ± 0.5 kcal/mol; energy change 24.5 ± 0.5 kcal/mol  (loss of hydrogen bromide)
  Br.O=c1[nH]cco1   barrier 45.5 ± 0.5 kcal/mol; energy change 15.0 ± 0.5 kcal/mol  (loss of hydrogen bromide)
  O=CCNC(=O)Br   barrier 45.9 ± 0.5 kcal/mol; energy change 7.9 ± 0.5 kcal/mol
  OC1=NCC(Br)O1   barrier 58.4 ± 0.5 kcal/mol; energy change 14.6 ± 0.5 kcal/mol  ([1,3] hydrogen shift)
  N=C=O.O=CCBr   barrier 64.1 ± 0.5 kcal/mol; energy change 23.1 ± 0.5 kcal/mol  (loss of isocyanic acid)
  O=CNCC(=O)Br   barrier 78.8 ± 0.5 kcal/mol; energy change 5.0 ± 0.5 kcal/mol
  N=CCBr.O=C=O   barrier 84.0 ± 0.5 kcal/mol; energy change 3.7 ± 0.5 kcal/mol  (loss of carbon dioxide)

Start: C[C@]1(C[SiH3])CN[C@@](F)(C#N)S1
  CC1(C[SiH3])CN=C(C#N)S1.F   barrier 34.6 ± 0.8 kcal/mol; energy change 0.8 ± 0.8 kcal/mol  (loss of hydrogen fluoride)
  CC(S)(C[SiH3])C/N=C(/F)C#N   barrier 56.9 ± 2.1 kcal/mol; energy change 10.2 ± 0.8 kcal/mol
  CC([S-])(C[SiH3])C/[NH+]=C(/F)C#N   barrier 58.9 ± 2.1 kcal/mol; energy change 51.7 ± 0.8 kcal/mol  (ring opening)
  C[C@@]12CN[C@@](F)(C=N[SiH2]C1)S2   barrier 61.8 ± 0.8 kcal/mol; energy change -23.3 ± 0.8 kcal/mol
  C/C(=C\[SiH3])CNC(F)(S)C#N   barrier 63.1 ± 0.8 kcal/mol; energy change 19.5 ± 0.8 kcal/mol
  CC(C=N)(C[SiH3])SC(F)=C=N   barrier 90.1 ± 0.8 kcal/mol; energy change 39.8 ± 0.8 kcal/mol

Start: CC1=C(C)C(C)OC=C1
  C/C=C(C)\C(C)=C/C=O   barrier 27.8 ± 0.4 kcal/mol; energy change 5.0 ± 0.4 kcal/mol  (ring opening)
  CC1=C(C)[C@]2(C)C[C@@H]2O1   barrier 55.8 ± 0.4 kcal/mol; energy change 10.3 ± 0.4 kcal/mol
  C=C/C(C)=C(/C)CC=O   barrier 63.5 ± 0.4 kcal/mol; energy change 10.0 ± 0.4 kcal/mol
  CC1=COC(C)C=C1C   barrier 67.0 ± 0.5 kcal/mol; energy change 0.3 ± 0.4 kcal/mol  ([1,5] shift of a group)
  C=C1C(C)=CCOC1C   barrier 67.5 ± 0.4 kcal/mol; energy change 4.0 ± 0.4 kcal/mol  ([1,5] hydrogen shift)
  CC1=CCO[C@H]2C[C@@]12C   barrier 68.4 ± 0.4 kcal/mol; energy change 17.7 ± 0.4 kcal/mol
  CC1=C[C@H]2O[C@@]2(C)[C@@H]1C   barrier 75.5 ± 0.4 kcal/mol; energy change 9.3 ± 0.4 kcal/mol

Start: C=CC(=O)BCO
  O=C1BCOCC1   barrier 55.7 ± 0.5 kcal/mol; energy change -5.2 ± 0.5 kcal/mol
  C=C.O=C=[BH-]C=[OH+]   barrier 58.9 ± 0.5 kcal/mol; energy change 8.6 ± 0.5 kcal/mol  (loss of ethylene)
  CC1OCBC1=O   barrier 65.6 ± 0.5 kcal/mol; energy change -3.6 ± 0.5 kcal/mol
  C=C=C(O)BCO   barrier 69.0 ± 0.5 kcal/mol; energy change 17.9 ± 0.5 kcal/mol  ([1,3] hydrogen shift)
  C/C=C1/OB1CO   barrier 79.8 ± 0.5 kcal/mol; energy change -12.2 ± 0.5 kcal/mol

Start: C=C=C(F)O/C=C\OCO
  C=C=C(F)OCC=O.C=O   barrier 41.4 ± 0.7 kcal/mol; energy change 7.8 ± 0.7 kcal/mol  (loss of formaldehyde)
  C=C=C(F)O/C=C\O.C=O   barrier 50.0 ± 0.7 kcal/mol; energy change 12.6 ± 0.7 kcal/mol  (loss of formaldehyde)
  CC#CF.O=C=COCO   barrier 67.2 ± 0.7 kcal/mol; energy change 28.1 ± 0.7 kcal/mol

Start: C=C(NC)C(C)(C)N
  CNC1(C)NC1(C)C   barrier 63.8 ± 0.6 kcal/mol; energy change 14.2 ± 0.6 kcal/mol
  C/N=C(/C)C(C)(C)N   barrier 68.0 ± 0.6 kcal/mol; energy change 5.0 ± 0.6 kcal/mol  ([1,3] hydrogen shift)
  C=[C-][NH2+]C.CC(C)=N   barrier 75.0 ± 0.6 kcal/mol; energy change 79.1 ± 0.6 kcal/mol
  C.C=C(NC)C(C)=N   barrier 103.8 ± 0.6 kcal/mol; energy change 10.7 ± 0.6 kcal/mol  (loss of methane)

Start: C/C=C(\CC)[C@H](C)[C@@H](C)F
  C/C=C(C)/C(=C/C)CC.F   barrier 60.6 ± 0.7 kcal/mol; energy change 11.6 ± 0.7 kcal/mol  (loss of hydrogen fluoride)
  C=CF.CC=C(CC)CC   barrier 66.8 ± 0.7 kcal/mol; energy change 28.2 ± 0.7 kcal/mol
  C.C=CC(=C)[C@H](C)[C@@H](C)F   barrier 81.1 ± 2.1 kcal/mol; energy change 19.6 ± 0.7 kcal/mol  (loss of methane)

Start: CSCC(C)(N)[Si](C)(O)O
  C.CSCC(C)(N)[Si](=O)O   barrier 68.0 ± 0.7 kcal/mol; energy change 40.2 ± 0.7 kcal/mol  (loss of methane)
  CSCC(C)N.C[Si](=O)O   barrier 70.2 ± 0.7 kcal/mol; energy change 40.5 ± 0.7 kcal/mol
  CCC(N)(SC)[Si](C)(O)O   barrier 73.3 ± 0.7 kcal/mol; energy change 0.2 ± 0.7 kcal/mol
  CC(=N)[Si](C)(O)O.CSC   barrier 99.0 ± 0.7 kcal/mol; energy change 17.5 ± 0.7 kcal/mol

Start: C=C[C@]1(CC)C[C@@H]1F
  C=C/C(=C\C)CCF   barrier 57.5 ± 2.1 kcal/mol; energy change -12.6 ± 0.6 kcal/mol
  C=CC1(CC)C=C1.F   barrier 79.7 ± 0.6 kcal/mol; energy change 35.0 ± 0.6 kcal/mol  (loss of hydrogen fluoride)

Start: C/C(Cl)=C/SC1CN1
  [CH2-]/[NH+]=C/S/C=C(/C)Cl   barrier 45.6 ± 0.6 kcal/mol; energy change 18.5 ± 0.6 kcal/mol  (ring opening)
  C1=NC1.CC(Cl)C=S   barrier 50.2 ± 0.6 kcal/mol; energy change 33.5 ± 0.6 kcal/mol
  C/N=C/S/C=C(/C)Cl   barrier 66.0 ± 0.6 kcal/mol; energy change -14.9 ± 0.6 kcal/mol
  C=NCS/C=C(/C)Cl   barrier 73.9 ± 0.6 kcal/mol; energy change -7.6 ± 0.6 kcal/mol

Start: F[C@@H]1[C@@H]2C[C@H]12
  C=C/C=C/F   barrier 44.7 ± 0.3 kcal/mol; energy change -23.7 ± 0.3 kcal/mol
  C1=C2CC12.F   barrier 99.5 ± 0.4 kcal/mol; energy change 46.3 ± 0.3 kcal/mol  (loss of hydrogen fluoride)